Calculated barriers (gas phase, no zero-point energy; machine-learned potential, ±3 kJ/mol)

From NC1(CO)CCOPO1
* N=C(CO)CCOPO, barrier 150 kJ/mol
* NPOCCC(=O)CO, barrier 186 kJ/mol
* C=CC(N)(CO)O[PH2]=O, barrier 253 kJ/mol
* NC1(O)CCOPOC1, barrier 268 kJ/mol
* N.OCC1=CCOPO1, barrier 315 kJ/mol
* N[C@@H]1OPOCC[C@@H]1O, barrier 504 kJ/mol

---

From C/C=C(/C)C(C(=O)Cl)=C(C)C
* C=C(C)C(/C(C)=C\C)=C(\O)Cl, barrier 161 kJ/mol
* C=C/C(C)=C(/C(=O)Cl)C(C)C, barrier 183 kJ/mol
* C=C[C@@]1(C)C(=C(C)C)[C@]1(O)Cl, barrier 237 kJ/mol